Loss of hydrogen fluoride, calculated (gas phase, electronic energies; closed-shell steps only; machine-learned potential, ±2 kJ/mol)

(barrier; kJ/mol)
- CSCCNC(O)F → CSCCNC=O.F: 94
- CC[C@@H](C)[C@](F)(S)Cl → CC/C(C)=C(\S)Cl.F: 260
- CC(C)(C)C(F)C(N)N → CC(C)(C)C=C(N)N.F: 268
- C[C@@]1(F)C[C@]1(Br)C=O → C=C1CC1(Br)C=O.F: 288
- C[C@@]1(F)C[C@]1(Br)C=O → CC1=CC1(Br)C=O.F: 305